Computed reactant, transition state and product (gas phase, electronic energies; ±1.2 kJ/mol)

CCC#COCC → C=C.CCC=C=O (loss of ethylene)

Reactant (Å):
C -1.401 0.927 2.233
C -0.667 -0.412 2.263
C -0.267 -0.852 0.926
C 0.040 -1.201 -0.186
O 0.380 -1.615 -1.379
C 0.419 -0.564 -2.369
C 1.528 0.423 -2.097
H -1.692 1.228 3.239
H -0.765 1.704 1.813
H -2.297 0.857 1.620
H -1.310 -1.171 2.712
H 0.214 -0.334 2.901
H 0.573 -1.091 -3.307
H -0.556 -0.076 -2.388
H 1.371 0.924 -1.143
H 2.490 -0.082 -2.075
H 1.547 1.176 -2.883

Transition state (Å), 144 kJ/mol above it:
C 1.025 0.575 -2.269
C 1.042 1.403 -0.987
C 0.713 0.610 0.213
C 0.954 0.024 1.293
O 0.715 -0.688 2.258
C -1.159 -1.389 1.940
C -1.614 -0.834 0.730
H 0.041 0.136 -2.430
H 1.749 -0.236 -2.209
H 1.267 1.194 -3.132
H 0.348 2.239 -1.079
H 2.031 1.840 -0.839
H -0.773 -2.394 1.971
H -1.460 -0.964 2.884
H -0.636 -0.118 0.346
H -2.403 -0.094 0.804
H -1.718 -1.517 -0.105

Product (Å), at -52 kJ/mol:
C 1.521 0.778 -2.308
C 1.340 1.429 -0.942
C 0.499 0.585 -0.018
C 0.949 0.106 1.119
O 1.362 -0.309 2.126
C -1.727 -1.603 2.032
C -2.572 -1.387 1.027
H 0.553 0.583 -2.771
H 2.044 -0.173 -2.217
H 2.091 1.423 -2.975
H 0.867 2.405 -1.062
H 2.313 1.611 -0.485
H -0.981 -2.384 1.987
H -1.753 -1.004 2.932
H -0.519 0.321 -0.263
H -3.319 -0.607 1.077
H -2.544 -1.989 0.129

Changing bonds at start, saddle and product (Å; atoms numbered as listed): O5–C6 1.45, 2.02, 3.35; C7–H15 1.09, 1.27, 2.97; C3–H15 3.18, 1.54, 1.08